Calculated reactions (electronic energies, gas phase; from a machine-learned potential, ±0.7 kcal/mol)

C[Si@H:1]1N[C@@H:2]1C#[C:3]C(=O)Cl → C/[Si-:1]=[NH+]/[CH:2]=C=[CH:3]C(=O)Cl (rearrangement): broken Si1–C2, Si1–H4; formed C3–H4; Ea = 47.0 kcal/mol

C[Si@H:1]1[NH:2][C@@H:3]1C#[C:4]C(=O)Cl → C[Si:1](=[NH:2])[CH:3]=C=[CH:4]C(=O)Cl (rearrangement): broken Si1–H5, N2–C3; formed C4–H5; Ea = 73.6 kcal/mol

C[Si@H]1[NH:1][C@@H:2]1[C:3]#CC(=O)Cl → C[SiH]1[N:1]=[CH:2]1.O=C(Cl)C#[CH:3] (fragmentation): broken N1–H4, C2–C3; formed C3–H4; Ea = 78.3 kcal/mol

* * *

C[C:1]#C[CH:2](C#N)[O:3][CH2:4]C → C[CH:1]=C=[CH:2]C#N.C[CH:4]=[O:3] (loss of acetaldehyde): broken C2–O3, C4–H5; formed C1–H5; Ea = 47.3 kcal/mol

CC#C[CH:1](C#[N:2])[O:3][CH2:4]C → CC#C[CH:1]=C=[NH:2].C[CH:4]=[O:3] (loss of acetaldehyde): broken C1–O3, C4–H5; formed N2–H5; Ea = 59.9 kcal/mol

CC#CC(C#N)[O:1][CH2:2][CH3:3] → CC#CC(C#N)[OH:1].[CH2:2]=[CH2:3] (loss of ethylene): broken O1–C2, C3–H4; formed O1–H4; Ea = 70.0 kcal/mol

CC[O:3][CH:2](C#N)C#C[CH3:1] → CC[OH:3].N#C[CH:2]=C=C=[CH2:1] (loss of ethanol): broken C1–H4, C2–O3; formed O3–H4; Ea = 73.8 kcal/mol

* * *

C=C/N=C(/Br)CC1=N[CH2:1][C:2]1=O → C=C/N=C(/Br)CC(N=[CH2:1])=[C:2]=O (ring opening): broken C1–C2; Ea = 32.4 kcal/mol

Br/[C:2](CC1=NC[C:3]1=[O:4])=N/C=[CH2:1] → Br[C@@:2]12CC3=NC[C@:3]3([CH2:1]C=N1)[O:4]2 (rearrangement): formed C1–C3, C2–O4; Ea = 55.8 kcal/mol

C=C/[N:1]=[C:2](/Br)C[C:3]1=N[CH2:4]C1=O → C=C[NH:1][C@:2]1(Br)C[C@:3]12N=[CH:4]C2=O (rearrangement): broken C4–H5; formed N1–H5, C2–C3; Ea = 67.8 kcal/mol

C=C/N=C(/Br)[CH2:1]C1=[N:2]CC1=O → C=C/N=C(Br)\[CH:1]=C1/C(=O)C[NH:2]1 ([1,3] hydrogen shift): broken C1–H3; formed N2–H3; Ea = 71.1 kcal/mol

* * *

CC(C)(C(C)(C(F)F)[OH2+:2])[OH:1] → CC(C)(C(C)(C(F)F)[OH:2])[OH2+:1] ([1,4] hydrogen shift): broken O2–H3; formed O1–H3; Ea = 3.7 kcal/mol

CC(C)([OH:1])[C:2](C)(C(F)F)[OH2+:3] → CC1(C)[OH+:1][C:2]1(C)C(F)F.[OH2:3] (loss of water): broken C2–O3; formed O1–C2; Ea = 23.8 kcal/mol